Easiest reactions found, calculated (electronic energies, gas phase; reactants and products apart; closed-shell steps only; from a machine-learned potential)

**CC1C/C1=N/O.NC(=O)CCl**

| product | barrier (kJ/mol) | reaction energy (kJ/mol) | kind |
|---|---|---|---|
| CCC/C(=N/O)NC(=O)CCl | 288 ± 3 | -192 ± 3 |  |

**NC1(N)S[C@H]2O[C@@H]1C2=S**

| product | barrier (kJ/mol) | reaction energy (kJ/mol) | kind |
|---|---|---|---|
| NC(=[NH2+])SC1OC=C1[S-] | 107 ± 3 | 67 ± 3 | ring opening |
| NC1(N)S[C@]2(C=O)S[C@H]12 | 204 ± 3 | -58 ± 3 |  |

**NC(N)C1COC1**

| product | barrier (kJ/mol) | reaction energy (kJ/mol) | kind |
|---|---|---|---|
| N.N=CC1COC1 | 230 ± 2 | 58 ± 2 | loss of ammonia |
| N[C@H]1NC[C@@H]1CO | 305 ± 2 | -15 ± 2 |  |
| NC([NH3+])[C-]1COC1 | 309 ± 2 | 284 ± 2 | [1,3] hydrogen shift |
| N=C(N)C1COC1.[H][H] | 364 ± 2 | 81 ± 2 | loss of hydrogen |
| NC(N)[C-]1C[OH+]C1 | 366 ± 2 | 354 ± 2 | hydrogen shift |

**C=C[C@H]1[C@@H](F)CC1(C)C**

| product | barrier (kJ/mol) | reaction energy (kJ/mol) | kind |
|---|---|---|---|
| C=C(C)CC(F)/C=C/C | 205 ± 3 | -15 ± 3 |  |
| C=CC1C=CC1(C)C.F | 264 ± 3 | 78 ± 3 | loss of hydrogen fluoride |
| C=C[C@H](C(=C)C)[C@H](C)F | 403 ± 3 | -8 ± 3 |  |

**CN1CNCCC1O**

| product | barrier (kJ/mol) | reaction energy (kJ/mol) | kind |
|---|---|---|---|
| CNCNCCC=O | 172 ± 2 | 51 ± 2 |  |
| C=NCCC(O)NC | 276 ± 2 | 59 ± 2 |  |
| CN1C[NH2+]C[CH-]C1O | 314 ± 2 | 290 ± 2 | hydrogen shift |
| CCNCN(C)C=O | 333 ± 2 | -22 ± 2 |  |
| [CH2-][NH+]1CNCCC1O | 353 ± 2 | 238 ± 2 | [1,2] hydrogen shift |
| C=NCN(C)C(C)O | 476 ± 2 | 75 ± 2 |  |
| CN1CNCC1CO | 500 ± 2 | 38 ± 2 |  |

**C/C=C1\CC1Br.CC/C(O)=C\O**

| product | barrier (kJ/mol) | reaction energy (kJ/mol) | kind |
|---|---|---|---|
| CCC(=O)[C@H](O)[C@H](C)[C@H]1C[C@@H]1Br | 91 ± 4 | -209 ± 4 | addition |

**C#CC(=O)C(C)=C(C)C**

| product | barrier (kJ/mol) | reaction energy (kJ/mol) | kind |
|---|---|---|---|
| C#C/C(O)=C(\C)C(=C)C | 123 ± 2 | 22 ± 2 | [1,5] hydrogen shift |
| C=C(C)C1(C)C(=C)C1=O | 237 ± 2 | 65 ± 2 |  |
| C#C[C@H]1O[C@]1(C)C(=C)C | 329 ± 2 | 85 ± 2 |  |

**C#CCPO.C=C(OC)SC**

| product | barrier (kJ/mol) | reaction energy (kJ/mol) | kind |
|---|---|---|---|
| COC(C)(C=C=CPO)SC | 168 ± 3 | -99 ± 3 | addition |
| C#CCP(O)CC(OC)SC | 303 ± 3 | -110 ± 3 | addition |